Computed reactions, easiest found (gas phase, no zero-point energy; reactants and products apart; from a machine-learned potential)

CN/C=N/[C@H](C)S[C@@H](O)F
→ CN/C=[NH+]/C(C)[S-].O=CF: Ea = 80 ± 3 kJ/mol, ΔE = 91 ± 3 kJ/mol
→ CN/C=N/C(C)SC=O.F: Ea = 145 ± 3 kJ/mol, ΔE = 11 ± 3 kJ/mol  (loss of hydrogen fluoride)
→ CN/C=N/C(C)S.O=CF: Ea = 190 ± 3 kJ/mol, ΔE = 21 ± 3 kJ/mol
→ C/C=N/CNC.OC(F)=S: Ea = 196 ± 3 kJ/mol, ΔE = 82 ± 3 kJ/mol
→ C/N=C/N[C@H](C)S[C@@H](O)F: Ea = 206 ± 3 kJ/mol, ΔE = -25 ± 3 kJ/mol  ([1,3] hydrogen shift)

---

C/C=C/C(CC)OCC
→ CC/C=C/CC.CC=O: Ea = 197 ± 2 kJ/mol, ΔE = 28 ± 2 kJ/mol  (loss of acetaldehyde)
→ C=C.CC/C=C/OCC: Ea = 265 ± 2 kJ/mol, ΔE = 112 ± 2 kJ/mol  (loss of ethylene)
→ C/C=C/C(O)CC.C=C: Ea = 309 ± 2 kJ/mol, ΔE = 77 ± 2 kJ/mol  (loss of ethylene)
→ C=C/C=C/CC.CCO: Ea = 355 ± 2 kJ/mol, ΔE = 66 ± 2 kJ/mol  (loss of ethanol)
→ C/C=C/C(=O)CC.CC: Ea = 382 ± 8 kJ/mol, ΔE = -10 ± 2 kJ/mol  (loss of ethane)
→ CC[C@H]1C[C@@H](C)CCO1: Ea = 430 ± 2 kJ/mol, ΔE = -87 ± 2 kJ/mol
→ CCO[C@H]1CC[C@@H](C)C1: Ea = 440 ± 2 kJ/mol, ΔE = -57 ± 2 kJ/mol

---

Clc1coc(Cl)n1.Cn1c(N)coc1=N
→ CN1C(=N)O[C@H]2[C@@H]3O[C@@](Cl)(N=C3Cl)[C@]21N: Ea = 91 ± 4 kJ/mol, ΔE = -90 ± 4 kJ/mol  ([4+2] cycloaddition)
→ Cn1c(N)co/c1=N\C1(Cl)N=C(Cl)CO1: Ea = 186 ± 4 kJ/mol, ΔE = -57 ± 4 kJ/mol  (addition)
→ Cn1c(N/C(Cl)=N\C(Cl)=C/O)coc1=N: Ea = 243 ± 5 kJ/mol, ΔE = -8 ± 4 kJ/mol
→ Cn1c(N[C@H]2O[C@H](Cl)N=C2Cl)coc1=N: Ea = 247 ± 4 kJ/mol, ΔE = -46 ± 4 kJ/mol  (addition)

---

C=C(C#CC)C(C)(Cl)CC
→ C=C(C#CC)/C(C)=C\C.Cl: Ea = 220 ± 3 kJ/mol, ΔE = 78 ± 3 kJ/mol  (loss of hydrogen chloride)

---

C=C(C)C1=C(C)COC1
→ C=C1COCC1=C(C)C: Ea = 167 ± 2 kJ/mol, ΔE = 14 ± 2 kJ/mol  ([1,5] hydrogen shift)
→ C=C(C)[C@]12COC[C@H]1C2: Ea = 298 ± 2 kJ/mol, ΔE = 36 ± 2 kJ/mol

---

C=C1C=C=C(S)NC1
→ C=C1C=CC(=S)NC1: Ea = 36 ± 2 kJ/mol, ΔE = -246 ± 2 kJ/mol  ([1,3] hydrogen shift)
→ C=C(C=C=C=S)CN: Ea = 203 ± 2 kJ/mol, ΔE = -55 ± 2 kJ/mol
→ C=C1C=C=C=NC1.S: Ea = 252 ± 2 kJ/mol, ΔE = 168 ± 2 kJ/mol  (loss of hydrogen sulfide)